Computed reactions and their energies (gas phase, no zero-point energy; products apart; closed-shell steps only; ±3 kJ/mol)

reaction, reaction energy (kJ/mol)
O=C(Cc1ccncc1)CC(F)F >> F.O=C(/C=C/F)Cc1ccncc1  +80
O=C(Cc1ccncc1)CC(F)F >> O/C(=C/C(F)F)Cc1ccncc1  +46
O=C(Cc1ccncc1)CC(F)F >> C=C(F)F.O=CCc1ccncc1  +141
O=C(Cc1ccncc1)CC(F)F >> O=C(/C=C1/C=CN=CC1)CC(F)F  +106
CC(C)CC(=O)CC(F)F >> C=C(O)CC(F)F.C=CC  +146
CC(C)CC(=O)CC(F)F >> CC(C)CC(=O)/C=C\F.F  +87
CC(C)CC(=O)CC(F)F >> CC(C)CC(=O)/C=C/F.F  +83
CC(C)CC(=O)CC(F)F >> CC(C)C/C(O)=C/C(F)F  +38
CC(C)CC(=O)CC(F)F >> CC(C)/C=C(\O)CC(F)F  +41
CC(C)CC(=O)CC(F)F >> CC(C)C=C=O.CC(F)F  +110
CC(C)CC(=O)CC(F)F >> C=C(F)F.CC(C)CC=O  +144
CC(C)CC(=O)CC(F)F >> CC(C)C.O=C=CC(F)F  +124
CSCC(=O)CB(O)O >> C=C(CSC)OB(O)O  -33
CSCC(=O)CB(O)O >> C=C(O)CB(O)O.C=S  +173
CSCC(=O)CB(O)O >> CSC/C(O)=C/B(O)O  +25
CSCC(=O)CB(O)O >> CS/C=C(/O)CB(O)O  +52
CSCC(=O)CB(O)O >> CSCC(C)=O.O=BO  +125